Addition, calculated barrier and reaction energy (gas phase, no zero-point energy; relative to separate molecules; closed-shell steps only; from a machine-learned potential)

barrier, reaction energy in kJ/mol
C1=CCC=C1.CS(=O)(=O)C1CS1 | C=S(=O)(OC1CC=CC1)C1CS1 | 266 ± 4 | 141 ± 4
CC(=O)CC1CS1.c1cc[nH]c1 | CC(=O)C[C@@]1([C@@H]2C=CCN2)CS1 | 265 ± 4 | 4 ± 4
C=COC.FC(F)(F)C1CS1 | CO[C@@H](C)[C@]1(C(F)(F)F)CS1 | 274 ± 3 | -92 ± 3
N#CCC1CS1.NO | N=C(CC1CS1)ON | 211 ± 2 | -49 ± 2
C=CCC1CS1.CS | CS[C@@H](C)C[C@@H]1CS1 | 193 ± 2 | -105 ± 2
[SiH3]C1CS1.c1c[nH]cn1 | [SiH3][C@@H]1S[C@@H]1[C@@H]1N=CCN1 | 280 ± 3 | 4 ± 3
C=CC=C.CC(=O)C1CS1 | C=CC(C)O/C(C)=C1\CS1 | 195 ± 3 | 32 ± 3
F.N#CCC1CS1 | N=C(F)CC1CS1 | 192 ± 2 | -16 ± 2
C#[N+][O-].c1coc(C2CS2)c1 | [O-]/N=C\[S+]1CC1c1ccco1 | 73 ± 3 | 51 ± 3
C=C(C)C1CS1.CN(C)C | C[C@@H](CCN(C)C)[C@@H]1CS1 | 393 ± 3 | -102 ± 3
C1=CCC=C1.O=C(O)C1CS1 | O=C(O)[C@@H]1S[C@H]1[C@@H]1C=CCC1 | 249 ± 3 | -93 ± 3
C/C=C/C(C)F.OC1CCO1 | C[C@@H](F)C[C@H](C)O[C@@H]1CCO1 | 216 ± 3 | -72 ± 3
C1=CCC=C1.OC1CS1 | O[C@@]1([C@H]2C=CCC2)CS1 | 217 ± 3 | -97 ± 3
C=CCC1CS1.CN | CN[C@@H](C)C[C@H]1CS1 | 222 ± 2 | -86 ± 2
CN=C=NS.O=C(F)C1=CON1 | C/N=C(\N=S)OC(F)C1=CON1 | 237 ± 9 | 84 ± 9
C=COC.FC(F)(F)C1CS1 | COCC[C@@H]1S[C@@H]1C(F)(F)F | 392 ± 3 | -90 ± 3
C=C=S.OC1=NCCC1 | C=CSN1CCC=C1O | 152 ± 3 | -2 ± 3
C#N.CC(=O)C1CS1 | C=C(OC=N)C1CS1 | 167 ± 2 | 23 ± 2
C=CC1CS1.Cl | ClCCC1CS1 | 183 ± 2 | -78 ± 2
COC(=O)C1CS1.[SiH4] | CO[C@@H](O[SiH3])[C@@H]1CS1 | 161 ± 2 | -104 ± 2
C=CC=C.OC1CS1 | C=CCCOC1CS1 | 228 ± 2 | -56 ± 2
CC(=O)C1CS1.Nc1ccccc1 | C=C(O[C@@H]1C=CC=C[C@H]1N)[C@H]1CS1 | 284 ± 4 | 141 ± 4
C=C(C)C1CS1.c1cc[nH]c1 | C=C(C[C@@H]1CC=CN1)[C@H]1CS1 | 183 ± 3 | 2 ± 3
CC#CC1CS1.O=CO | C/C(=C\C1CS1)OC=O | 211 ± 3 | -111 ± 3
BrC1CS1.O=CO | OC(O)C1(Br)CS1 | 295 ± 2 | -16 ± 2